Computed reactions, easiest found (gas phase, electronic energies; products apart)

reaction, barrier, reaction energy (kJ/mol)
CNC1CON1C>>C/N=C/NC.C=O  162 ± 9  -131 ± 2
CNC1CON1C>>C/N=C/CONC  183 ± 9  -22 ± 2
CNC1CON1C>>CN[C-]1C[OH+]N1C  364 ± 2  361 ± 2